Lowest calculated barriers found (gas phase, no zero-point energy; reactants and products apart; machine-learned potential, ±0.6 kcal/mol)

reactant: C=C=CC#CS.CC1(C=O)CN1
product: C=C=CC(=C=S)[C@@H](O)[C@@]1(C)CN1
reaction energy: -28 kcal/mol
barrier: 12 kcal/mol

reactant: C/C(=C\N)CN=C=CN
product: C=C(C)[C@@H](N)[C@H](N)C#N
reaction energy: -32 kcal/mol
barrier: 20 kcal/mol

reactant: BOC(=C=C)SC
product: B=O.CC#CSC
reaction energy: -13 kcal/mol
barrier: 38 kcal/mol

reactant: BOC(=C=C)SC
product: BOC#CC.C=S
reaction energy: 33 kcal/mol
barrier: 49 kcal/mol

reactant: BOC(=C=C)SC
product: BOC(=S)C(=C)C
reaction energy: -30 kcal/mol
barrier: 71 kcal/mol

reactant: CC(C)(N)[C@@H](N)[C@@](C)(O)S
product: CC(=S)C(N)C(C)(C)N.O
reaction energy: 9 kcal/mol
barrier: 42 kcal/mol